Easiest reactions found, calculated (gas phase, electronic energies; reactants and products apart)

**BO.C=C(C)CC#N**
  CC(CBO)CC#N   barrier 74 ± 2 kJ/mol   energy change -136 ± 2 kJ/mol
  C=C(C)C/C=N/BO   barrier 88 ± 2 kJ/mol   energy change -118 ± 2 kJ/mol
  BOC(C)(C)CC#N   barrier 206 ± 2 kJ/mol   energy change -67 ± 2 kJ/mol
  BOCC(C)CC#N   barrier 250 ± 2 kJ/mol   energy change -56 ± 2 kJ/mol
**C=C/C=C/[SiH3].CCO**
  C=CC=C.CCO[SiH3]   barrier 172 ± 2 kJ/mol   energy change -87 ± 2 kJ/mol
  CCOC/C=C\C[SiH3]   barrier 197 ± 2 kJ/mol   energy change -48 ± 2 kJ/mol
  C=CC(C[SiH3])OCC   barrier 212 ± 2 kJ/mol   energy change -57 ± 2 kJ/mol
  CCOCC/C=C/[SiH3]   barrier 221 ± 2 kJ/mol   energy change -53 ± 2 kJ/mol
  C/C=C\C([SiH3])CCO   barrier 239 ± 9 kJ/mol   energy change -80 ± 2 kJ/mol
  C=CCC([SiH3])OCC   barrier 246 ± 2 kJ/mol   energy change -27 ± 2 kJ/mol
  OCCC/C=C\C[SiH3]   barrier 257 ± 2 kJ/mol   energy change -77 ± 2 kJ/mol
**C=C(C)c1ccccc1.CS**
  CSC1C=CC=CC1=C(C)C   barrier 157 ± 9 kJ/mol   energy change +34 ± 3 kJ/mol
  CSC(C)(C)c1ccccc1   barrier 173 ± 9 kJ/mol   energy change -91 ± 3 kJ/mol
  CSCC(C)c1ccccc1   barrier 226 ± 3 kJ/mol   energy change -86 ± 3 kJ/mol
  C=C(C)C1=CCC(SC)C=C1   barrier 241 ± 3 kJ/mol   energy change +38 ± 3 kJ/mol
  CC(C)(CS)c1ccccc1   barrier 348 ± 3 kJ/mol   energy change -94 ± 3 kJ/mol